[1,3] shift of a group: 6 computed examples (electronic energies, gas phase; closed-shell steps only; ±2 kJ/mol)

barrier, reaction energy in kJ/mol
Cc1ccc(CC(C)([O-])O)cc1 → [CH2-]C(C)(O)Oc1ccc(C)cc1: 243, +187
C[C@@H]1C[C@@]1(C)C(F)=C=S → CC1=C(F)C(=S)CC1C: 170, -184
CCBCC(CC)=C(C)C → C=C(CC)C(C)(C)BCC: 219, +15
FC1=C[C@@H]2O[C@]12[SiH2]S → FC1=C([SiH2]S)[C@H]2O[C@@H]12: 66, -9
C=C(C)C(=C=N)CCl → C=C(C)C(=C)C(=N)Cl: 160, -40
CCOC1(Br)CCC=C1C → CCOC1=C(C)C(Br)CC1: 109, +6